Computed reactions, easiest found (electronic energies, gas phase; relative to separate molecules; products apart, ions in contact; closed-shell steps only)

# CC(C)(C(=O)F)/C(O)=C/Cl
1. CC1(C)C(=O)O/C1=C\Cl.F; energy change 20.8 ± 0.7 kcal/mol, activation energy 48.9 ± 0.7 kcal/mol  (loss of hydrogen fluoride)
2. CC(C)=C(O)F.O=C=CCl; energy change 49.7 ± 0.7 kcal/mol, activation energy 52.7 ± 0.7 kcal/mol
3. CC1(C)C(=O)[C@H](Cl)[C@@]1(O)F; energy change 11.6 ± 0.7 kcal/mol, activation energy 53.2 ± 0.7 kcal/mol
4. CC1(C)/C(=C/Cl)OC1(O)F; energy change 19.2 ± 0.7 kcal/mol, activation energy 59.7 ± 0.7 kcal/mol
5. CC(C)(C(=O)F)C(=O)CCl; energy change -5.1 ± 0.7 kcal/mol, activation energy 69.9 ± 0.7 kcal/mol  ([1,3] hydrogen shift)
6. CC(C)C(=O)F.O=C=CCl; energy change 26.6 ± 0.7 kcal/mol, activation energy 97.9 ± 0.7 kcal/mol

* * *

# C[C@H]1CO[C@H]1N=S
1. C=CCO/C=N\S; energy change -21.1 ± 2.1 kcal/mol, activation energy 26.6 ± 2.1 kcal/mol
2. C=CCO/C=N/S; energy change -20.9 ± 2.1 kcal/mol, activation energy 27.8 ± 2.1 kcal/mol
3. CC(C=O)/C=N\S; energy change -33.1 ± 2.1 kcal/mol, activation energy 39.8 ± 2.1 kcal/mol
4. CC1C=NSOC1; energy change -33.5 ± 2.1 kcal/mol, activation energy 44.1 ± 2.1 kcal/mol  ([1,3] shift of a group)
5. CC1CO/C1=N/S; energy change -26.3 ± 2.1 kcal/mol, activation energy 45.9 ± 2.1 kcal/mol  ([1,3] hydrogen shift)

* * *

# C/C=C(\Br)NC.CCC(C)Cl
1. C/C=C(\Br)[NH+](C)C(C)CC.[Cl-]; energy change -7.5 ± 0.8 kcal/mol, activation energy 47.6 ± 0.8 kcal/mol  (substitution at carbon)

* * *

# CC1SCCNC1=O
1. CC1SCCN=C1O; energy change 10.6 ± 0.6 kcal/mol, activation energy 42.3 ± 0.6 kcal/mol  ([1,3] hydrogen shift)
2. C=CSC(C)C(=N)O; energy change 24.2 ± 0.6 kcal/mol, activation energy 75.3 ± 0.6 kcal/mol
3. CCNC(=O)C(C)=S; energy change 9.7 ± 0.6 kcal/mol, activation energy 76.9 ± 2.1 kcal/mol
4. C=CSC(C)C(N)=O; energy change 12.1 ± 0.6 kcal/mol, activation energy 80.6 ± 0.6 kcal/mol
5. CC(C=O)SCC=N; energy change 32.0 ± 0.6 kcal/mol, activation energy 86.1 ± 0.6 kcal/mol
6. CCSCCN=C=O; energy change 13.2 ± 0.6 kcal/mol, activation energy 101.0 ± 0.6 kcal/mol
7. C=NC(=O)C(C)SC; energy change 25.2 ± 0.6 kcal/mol, activation energy 112.8 ± 0.6 kcal/mol

* * *

# CCC(=O)/C(NC)=C(/C)F
1. CC[C@]1(O)/C(=N/C)[C@]1(C)F; energy change 35.0 ± 0.7 kcal/mol, activation energy 50.6 ± 0.7 kcal/mol
2. C/C=C(O)\C(=N\C)C(C)F; energy change 9.5 ± 0.7 kcal/mol, activation energy 65.7 ± 2.1 kcal/mol

* * *

# CC1=NOCC(C)=C1C
1. C=C(C)/C(C)=C(/C)N=O; energy change 25.0 ± 0.6 kcal/mol, activation energy 36.5 ± 0.6 kcal/mol  (ring opening)
2. CC1=CONC(C)=C1C; energy change 11.7 ± 0.6 kcal/mol, activation energy 49.8 ± 0.6 kcal/mol  ([1,5] hydrogen shift)
3. CC1=C(C)N2O[C@H]2[C@@H]1C; energy change 12.6 ± 0.6 kcal/mol, activation energy 65.5 ± 0.6 kcal/mol
4. CC(=N)/C(C)=C(/C)C=O; energy change -21.8 ± 0.6 kcal/mol, activation energy 82.6 ± 0.6 kcal/mol

* * *

# C#C/C=C(\N)F.CC(Br)/C=C\O
1. C#C[C@H](C(=N)F)[C@@H](O)C[C@@H](C)Br; energy change -21.7 ± 0.8 kcal/mol, activation energy 33.0 ± 0.8 kcal/mol  (addition)
2. C#C[C@H]([C@H](C=O)[C@@H](C)Br)[C@H](N)F; energy change -22.4 ± 0.8 kcal/mol, activation energy 41.6 ± 0.8 kcal/mol  (addition)

* * *

# C=CCC(C)(Br)CN
1. C[C@H]1C[C@](C)(Br)CN1; energy change -13.2 ± 0.6 kcal/mol, activation energy 55.3 ± 0.6 kcal/mol
2. C[C@H]1C[C@@](C)(Br)CN1; energy change -13.1 ± 0.6 kcal/mol, activation energy 60.1 ± 0.6 kcal/mol
3. CC1(Br)CCCNC1; energy change -15.2 ± 0.6 kcal/mol, activation energy 61.5 ± 0.6 kcal/mol
4. C=C(Br)CN.C=CC; energy change 27.2 ± 0.6 kcal/mol, activation energy 64.1 ± 0.6 kcal/mol  (loss of propene)
5. NCC1(Br)CCCC1; energy change -15.9 ± 0.6 kcal/mol, activation energy 104.6 ± 0.6 kcal/mol
6. C=CCC(C)Br.C=N; energy change 24.7 ± 0.6 kcal/mol, activation energy 107.2 ± 0.6 kcal/mol

* * *

# NNCN(CO)CCO
1. C=O.NNCNCCO; energy change 19.9 ± 0.6 kcal/mol, activation energy 43.4 ± 0.7 kcal/mol  (loss of formaldehyde)
2. N[N-]C[NH+](CO)CCO; energy change 62.7 ± 0.6 kcal/mol, activation energy 64.9 ± 0.7 kcal/mol  ([1,3] hydrogen shift)
3. N.N=CN(CO)CCO; energy change -22.8 ± 0.6 kcal/mol, activation energy 75.8 ± 0.6 kcal/mol  (loss of ammonia)
4. NNCN1CCOC1.O; energy change 6.7 ± 0.6 kcal/mol, activation energy 78.8 ± 0.7 kcal/mol  (loss of water)
5. C=O.CN(CO)CNN; energy change 21.2 ± 0.6 kcal/mol, activation energy 100.0 ± 0.6 kcal/mol  (loss of formaldehyde)

* * *

# C#CC=C=NC.C1=CC12C[SiH2]2
1. C/N=C1\C=C=C[C@H]2[C@@H]1[C@@]21C[SiH2]1; energy change -59.9 ± 0.8 kcal/mol, activation energy 18.0 ± 0.8 kcal/mol  ([4+2] cycloaddition)
2. C/N=C\C=C=C[SiH]1CC12C=C2; energy change -40.7 ± 0.8 kcal/mol, activation energy 30.9 ± 0.8 kcal/mol  (addition)

* * *

# C[C@H]1C[C@H](CN)[SiH2]1
1. C=C1CC(C)[SiH2]1.N; energy change 14.5 ± 0.5 kcal/mol, activation energy 68.0 ± 0.5 kcal/mol  (loss of ammonia)
2. CCCC(=[SiH2])CN; energy change 22.3 ± 0.5 kcal/mol, activation energy 94.3 ± 0.5 kcal/mol

* * *

# C[C@H]1[C@H](F)C[C@]2(Cl)[C@@H](F)N12
1. CC1=N[C@@](Cl)(CF)C[C@H]1F; energy change -24.4 ± 0.7 kcal/mol, activation energy 55.5 ± 0.7 kcal/mol